[3+2] cycloaddition, calculated (gas phase, electronic energies; relative to separate molecules; machine-learned potential, ±0.8 kcal/mol)

reaction energy in kcal/mol
C=[O+][O-].Clc1ccc(C2CN2)cc1>>ClC1=CC=C([C@@H]2CN2)[C@@H]2OOC[C@H]12  -35
C=[O+][O-].Clc1ccc(C2CN2)cc1>>ClC1=C[C@@H]2COO[C@]2([C@H]2CN2)C=C1  -34
C=[O+][O-].FC(F)(F)c1ccc(C2CN2)cc1>>FC(F)(F)C1=C[C@@H]2COO[C@]2([C@@H]2CN2)C=C1  -33
C#CC1CN1.C=[N+](C)[O-]>>CN1CC=C(C2CN2)O1  -48
C=CC1CN1.[N-]=[N+]=N>>C1NN=N[C@@H]1[C@H]1CN1  -24
C=CN(N)CCl.FC1=CP1>>NN(CCl)C1C[PH]2=C(F)C12  8